[1,3] hydrogen shift, calculated (electronic energies, gas phase; closed-shell steps only)

(barrier; kJ/mol)
O=C1CN=C(O)CN1>>O=C1CNC(=O)CN1  149 ± 2
C#CC(C)(OC)C(N)=O>>C#CC(C)(OC)C(=N)O  202 ± 3
O=C=C(F)S>>O=CC(F)=S  217 ± 9
CNC(=O)C(C)(F)NCCl>>C/N=C(/O)C(C)(F)NCCl  226 ± 3
C=CC(C)/N=C/C(C)=O>>C=CC(C)N=C=C(C)O  294 ± 3
NOC1CCC(=O)C1>>NOC1CC=C(O)C1  320 ± 2